Isomers, calculated energies in kcal/mol (gas phase, no zero-point energy; best shapes found)

| isomer | energy |
|---|---|
| C/C=C1\CCC(F)(CCN)N1 | 0.0 |
| CC[C@@]1(F)N[C][C@@H](C)[C@@H]1CN | 33.2 ± 0.8 |
| CC#CNC(F)(CC)CCN | 36.5 ± 0.8 |
| CC[C@@]1(F)CCN[C@H](C)[C]N1 | 46.9 ± 0.8 |

| isomer | energy |
|---|---|
| CC/C=C1\CCCO1 | 0.0 |
| CC[C@@H]1[C@@H]2CCO[C@H]12 | 14.9 ± 0.3 |
| CCC#CCCCO | 23.4 ± 0.3 |
| CCC=C=CCCO | 25.7 ± 0.3 |

| isomer | energy |
|---|---|
| OC1=N/C(=C\Br)C(=S)C1 | 0.0 |
| CC(=S)/C(=C/Br)N=C=O | 0.8 ± 0.6 |
| C=c1sc(O)n/c1=C\Br | 2.7 ± 0.6 |
| CC1=C(N=C=O)C(Br)S1 | 3.8 ± 0.6 |
| CC(=S)C1=NC(=O)C1Br | 21.7 ± 0.6 |

| isomer | energy |
|---|---|
| CCCC(C)CNC=O | 0.0 |
| CCC(OC=N)C(C)C | 13.3 ± 0.6 |
| CC[C@@H]1OCNC[C@@H]1C | 13.3 ± 0.6 |
| C=NC[C@H](C)[C@@H](O)CC | 25.6 ± 0.6 |

| isomer | energy |
|---|---|
| CC1=C(N)C(=N)C1C | 0.0 |
| C=C1C(N)=C(N)C1C | 7.5 ± 0.6 |
| C=C=C(N)/C(N)=C/C | 16.2 ± 0.6 |
| C=C=C(N)/C(N)=C\C | 18.9 ± 0.6 |

| isomer | energy |
|---|---|
| N[C@@H]1C=CC(=O)[C@@H]1O | 0.0 |
| N/C=C\C=C(\O)C=O | 8.4 ± 0.6 |
| NC1=CC=C(O)C1O | 11.3 ± 0.6 |
| O=C1C[C@H]2N[C@H]2[C@H]1O | 13.4 ± 0.6 |
| C=CC(=O)C(O)C=N | 14.7 ± 0.6 |
| NC(C=O)CC=C=O | 16.7 ± 0.6 |
| N[C@@H]1[C@H]2CC(=O)[C@@H]1O2 | 25.2 ± 0.6 |
| [NH2+]=C1CC=C([O-])C1O | 27.6 ± 0.6 |

| isomer | energy |
|---|---|
| NC(=S)C=C=O | 0.0 |
| N=C(S)C=C=O | 13.5 ± 0.4 |
| NC(S)=C=C=O | 20.8 ± 0.4 |
| NC(=S)C#CO | 35.3 ± 0.4 |
| [NH3+]C(=S)C#C[O-] | 39.6 ± 0.4 |
| N=C(S)C#CO | 46.5 ± 0.4 |

| isomer | energy |
|---|---|
| CN/P=C/C=C/F | 0.0 |
| CNP1C=CC1F | 1.6 ± 0.5 |
| CN/P=C\C=C\F | 2.4 ± 0.5 |
| CNP1[C@@H]2C(F)[C@H]21 | 17.3 ± 0.5 |

| isomer | energy |
|---|---|
| C=C/C(C)=C(/C)C(F)=S | 0.0 |
| C=C=C(C)/C(C)=C(/F)S | 20.0 ± 0.6 |
| CC1=C(C)C1(C)C(F)=S | 20.4 ± 0.6 |

| isomer | energy |
|---|---|
| CC1(O)CCSC(=O)C1 | 0.0 |
| CC1(CS)COC(=O)C1 | 0.1 ± 0.6 |
| CC1(C)COC(=O)SC1 | 0.4 ± 0.6 |
| CC1(CO)CSC(=O)C1 | 0.7 ± 0.6 |
| C[C@@]12CO[C@@](O)(C1)SC2 | 11.1 ± 0.7 |
| C[C@@]12CS[C@@](O)(C1)[C@@H]2O | 24.0 ± 0.6 |
| CC(C=C=O)(CO)CS | 31.7 ± 0.6 |
| CC(C=S)(CO)CC=O | 32.7 ± 0.6 |